Calculated barriers (gas phase, no zero-point energy; closed-shell steps only)

**O=C(F)COc1ccccc1**
* C=C(F)OC1C=CC=CC1=O, Ea = 63.3 ± 0.8 kcal/mol
* F.O=C=COc1ccccc1, Ea = 64.7 ± 0.8 kcal/mol
* F[C@@]12COC3=C[C@@H](C=C[C@@H]31)O2, Ea = 77.2 ± 0.8 kcal/mol
* O/C(F)=C/Oc1ccccc1, Ea = 79.5 ± 0.8 kcal/mol
* FCOc1ccccc1.[C-]#[O+], Ea = 80.8 ± 0.8 kcal/mol
* O=CC(=O)F.c1ccccc1, Ea = 109.8 ± 0.8 kcal/mol
**O=C(F)CB(O)O**
* C=C=O.OB(O)F, Ea = 32.7 ± 0.5 kcal/mol
* C=C(F)OB(O)O, Ea = 38.0 ± 0.5 kcal/mol
* C=C(O)F.O=BO, Ea = 44.2 ± 0.5 kcal/mol
* F.O=C=CB(O)O, Ea = 54.8 ± 0.5 kcal/mol
* OB(O)/C=C(\O)F, Ea = 70.8 ± 0.5 kcal/mol
**O=C(F)CCc1ccccc1**
* F.O=C=CCc1ccccc1, Ea = 62.5 ± 0.8 kcal/mol
* O/C(F)=C\Cc1ccccc1, Ea = 72.4 ± 0.8 kcal/mol
* C=C(F)OC1C=CC=CC1=C, Ea = 74.7 ± 0.8 kcal/mol
* O=C(F)[C@@H]1C[C@]12C=CC=CC2, Ea = 78.7 ± 2.1 kcal/mol
* O=C(F)C1CC12C=CCC=C2, Ea = 85.2 ± 0.8 kcal/mol
**O=C(F)COC(F)(F)F**
* F.O=C=COC(F)(F)F, Ea = 65.9 ± 0.6 kcal/mol
* O=C(CF)OC(F)(F)F, Ea = 75.2 ± 0.6 kcal/mol
* O/C(F)=C/OC(F)(F)F, Ea = 77.9 ± 0.6 kcal/mol
* FC1(F)COC(F)(F)O1, Ea = 79.6 ± 0.6 kcal/mol
* O=C(F)CF.O=C(F)F, Ea = 80.8 ± 0.7 kcal/mol
* O/C(F)=C\OC(F)(F)F, Ea = 85.9 ± 0.6 kcal/mol
* FCOC(F)(F)F.[C-]#[O+], Ea = 90.7 ± 0.6 kcal/mol
**CCC(=O)F**
* CC=C=O.F, Ea = 62.8 ± 0.4 kcal/mol
* C/C=C(/O)F, Ea = 79.7 ± 0.4 kcal/mol
* F.O=C1CC1, Ea = 86.5 ± 0.3 kcal/mol
* CCF.[C-]#[O+], Ea = 95.1 ± 0.3 kcal/mol
* OC1(F)CC1, Ea = 100.1 ± 2.0 kcal/mol
* C=C.O=CF, Ea = 108.1 ± 2.0 kcal/mol
**O=C(O)CCC(=O)F**
* F.O=C1CCC(=O)O1, Ea = 47.9 ± 0.6 kcal/mol
* OC1(O)CC=C(F)O1, Ea = 55.1 ± 0.6 kcal/mol
* O=C1CCC(O)(F)O1, Ea = 55.2 ± 0.6 kcal/mol
* OC1=CCC(O)(F)O1, Ea = 62.8 ± 0.6 kcal/mol
* O=C(F)CC=C(O)O, Ea = 74.4 ± 0.6 kcal/mol
* O=C(O)C/C=C(/O)F, Ea = 79.2 ± 0.6 kcal/mol
* CCC(=O)F.O=C=O, Ea = 79.9 ± 0.6 kcal/mol